Calculated relative energies of isomers, kJ/mol (gas phase, no zero-point energy; best shapes found; from a machine-learned potential, ±2 kJ/mol)

| isomer | energy |
|---|---|
| CN/C(Br)=N/C(C)=O | 0 |
| CC(=O)N(C)C(=N)Br | 2 |
| C=C(O)N(C)C(=N)Br | 102 |
| C=C([O-])N(C)C(=[NH2+])Br | 145 |

| isomer | energy |
|---|---|
| CC(O)(Cl)Cl | 0 |
| OC(Cl)CCl | 10 |
| OCC(Cl)Cl | 30 |